Substituent effects on [R]CC=O with N,N-dimethylvinylamine (addition), computed (gas phase, no zero-point energy; relative to separate molecules; lowest routes found; ±0.8 kcal/mol)

R = trifluoromethoxy: C=CN(C)C.O=CCOC(F)(F)F → CC(O/C=C/OC(F)(F)F)N(C)C

| R | barrier (kcal/mol) | reaction energy (kcal/mol) |
|---|---|---|
| trifluoromethoxy | 24.2 | -8.4 |
| methyl | 35.0 | -7.7 |
| H | 29.1 | -6.4 |
| methoxymethyl | 30.9 | -7.6 |
| 4-pyridyl | 25.0 | -12.6 |
| vinyl | 22.5 | -13.9 |